Addition, calculated (gas phase, electronic energies; relative to separate molecules; closed-shell steps only; from a machine-learned potential, ±0.8 kcal/mol)

reaction energy, barrier in kcal/mol
O=C1CC=CS1.OC1=C(Cl)N(O)O1 | O=C1CC[C@@H]([C@@]2(Cl)C(=O)ON2O)S1 | -57.2 | 15.0
C1=NCP1.CNC1C=C1N | CN[C@@H]1[C@H](N)[C@H]1[C@H]1N=CP1 | -44.1 | 22.1
CC(=O)/C=N\N.NC/C=C/NO | C[C@@H](/C=N\N)O[C@H](/C=C\N)NO | -6.8 | 37.6
NC(C=O)CS.O/C=C(\O)S | N[C@@H](CS)[C@H](O)O/C=C(\O)S | -12.1 | 39.7
C/C=C\C1NN1.C[Si](C)(N)S | CC(CC1NN1)N[Si](C)(C)S | -15.3 | 59.7
C=C1CPC1C.NC(F)OCF | C[C@@H]1PC[C@@]1(C)N[C@@H](F)OCF | -18.1 | 65.6